Computed reactions and their energies (gas phase, electronic energies; from a machine-learned potential, ±0.4 kcal/mol)

Reactions of CC(=C=O)c1ccccc1

| product | reaction energy (kcal/mol) | kind |
|---|---|---|
| CC1=C2C=CC=CC2C1=O | 30.3 | ring closure (ring of 4) |